Calculated relative energies of isomers, kcal/mol (gas phase, electronic energies; best shapes found; machine-learned potential, ±0.6 kcal/mol)

C=CC(SCO)C(=N)N < NC(N)=C/C=C\SCO < NC(N)=C/C=C/SCO < NC1(N)[C@H]2C[C@@H]1OCS2 < NC1(N)C=CC1SCO
0, 2, 3, 11, 18

CCCCNC(C)=O < C[C@H]1CCN[C@]1(C)O < CC(=O)C(C)CCN < C=C(O)C(C)CCN
0, 10, 13, 23

C=CC1=C2[C@@H]1[C@@](O)(F)C[C@@H]2C < C/C=C1/C2=C(C)C[C@](O)(F)[C@@H]21 ≈ CCC1=C2C(C)=C[C@](O)(F)[C@H]12
0, 6, 6

N#C[C@H]1C[C@H](Cl)CC1=C=O ≈ O=C1N=CC2=C1CC(Cl)C2 < O=C=C1C[C@@H](Cl)C[C@@]12C=N2
0, 0, 39

CC1=NC(=N)C(C)NCC1 < C=NC(C)C(=N)NC(=C)C ≈ C=NC(C)C(=N)N=C(C)C
0, 13, 13

C[C@H]1C[C@@H](Cl)OC1=O < CC(/C=C/Cl)C(=O)O < CC(CC=O)C(=O)Cl ≈ CC(C=O)CC(=O)Cl < CC1=C(O)OC(Cl)C1
0, 10, 11, 11, 22

CC1(C=C=N)CNO1 < CC(=C=C=N)CNO < CC1=C=C(N)ONC1 < CC1(C#CN)CNO1 < CC(=C=C=[NH2+])CN[O-]
0, 5, 6, 14, 30

CCC1=NCN[SiH2]C1C < CCC1=NCNC1(C)[SiH3] < C/C=C1/NCNC1(C)[SiH3] < C=NC(C)([SiH3])C(=N)CC < CC/C=N/C/N=C(\C)[SiH3] < CCC1=N[CH-][NH2+]C1(C)[SiH3]
0, 21, 31, 38, 42, 72

CCSC(C)C=O < CCSCCC=O < CCS[C@H]1C[C@H]1O
0, 3, 19

CC1=NC(C)(O)ON1 < CC(=O)NC(C)N=O < C/C(O)=N\C(C)N=O
0, 9, 22